Isomers, calculated energies in kcal/mol (gas phase, electronic energies; best shapes found; from a machine-learned potential, ±0.6 kcal/mol)

CC/C(=N\SC)C(C)F  0.0
CC/C(NSC)=C(/C)F  9.5
[CH2-][SH+]/N=C(\CC)C(C)F  56.4

---

C=C(N)C(=C)/C=C\C  0.0
CC/C=C1/CCC1=N  1.9
C/C=C\C1=C(N)CC1  3.4
C/C=C\C(=C=N)CC  6.0
C=CC=C=C(N)CC  13.3
C[C@@H]1C=C2CC[C@@]21N  40.2